Calculated relative energies of isomers, kcal/mol (gas phase, no zero-point energy; best shapes found; from a machine-learned potential)

N#C[C@H]1O[C@H](F)C1=S < N#C[C@]12O[C@H](F)[C@H]1S2 < N#C[C@H]1O[C@]2(F)S[C@H]12 < N#C[C@H]1O[C@]12S[C@H]2F < FC1OC=C=NC1=S
0.0, 2.8 ± 0.6, 7.7 ± 0.6, 14.6 ± 0.6, 39.0 ± 0.6

C[C@]1(O)ONC(=N)[C@H]1O < C[C@](O)(ON)[C@H](O)C#N < C[C@@]1(ON)OC(=N)[C@H]1O
0.0, 4.0 ± 0.6, 18.4 ± 0.6

C=C1C=C(C(C)=O)[C]N1O < CC(=O)C#CN(O)C1=CC1 < O=C1C/C1=C/N(O)C1=CC1 < CC(=O)/C=[C-]/[N+](O)=C1C=C1
0.0, 54.3 ± 0.7, 62.1 ± 0.7, 71.3 ± 0.7

NC#COC(F)Cl < N=C[C]OC(F)Cl < N/C=[C-]/[O+]=C(\F)Cl
0.0, 22.0 ± 0.5, 40.6 ± 2.1

C=C=C(C)[C@H]1S[C@@H]1NC < C=C=C(C)/C=C(/S)NC < C=C=C(C)/C=C(\S)NC < C#C/C(C)=C\C(S)NC
0.0, 1.0 ± 0.6, 1.7 ± 0.6, 5.8 ± 0.6

CC(=O)N(C)O < CO/C(C)=N/O < CN1OC1(C)O < C=C(O)N(C)O
0.0, 12.8 ± 0.4, 20.5 ± 0.4, 23.9 ± 0.4

C=C1CB(C)NCC1(Cl)OC < C=C1CB(C)NC1(CCl)OC < CO[C@]1(Cl)CNB(C)[C@H]2C[C@H]21 < C#CC(Cl)(CNB(C)C)OC
0.0, 1.6 ± 0.8, 3.5 ± 0.8, 34.9 ± 0.8

CCOC(Br)C=N < CCO/C(Br)=C/N < CCOC(Br)[C]N < CC[OH+]/C(Br)=[C-]/N
0.0, 3.0 ± 0.5, 28.8 ± 0.5, 79.5 ± 0.5

C=NCC(C)CN=[PH2]OC < C=NCC(C)N(P)COC < C=NCC(C)CN(P)OC
0.0, 11.0 ± 0.7, 41.3 ± 0.7

C[C@H]1[C@H](C)[C@@]2(C)C=CC[C@@H]1S2 < C[C@@H]1[C@@H]2C[C@H]3C[C@@](C)(S2)[C@]31C < C=C/C=C(/C)[C@@H](C)[C@H](C)C=S < CC1=C=CC[C@H](S)[C@@H](C)[C@@H]1C
0.0, 1.6 ± 0.8, 34.9 ± 0.8, 43.5 ± 0.8